Computed reactions and their energies (electronic energies, gas phase; reactants and products apart; closed-shell steps only)

{"reactant": "BN(CC)C(=O)C(=C)N=C", "reactions_kcal_mol": [{"product": "C=C1C(=O)N(CC)[BH2-][N+]1=C", "reaction_energy": -17.1, "error": 0.7, "type": "ring closure (ring of 5)"}, {"product": "C=C1C(=O)N(CC)[BH-]2C[NH+]21", "reaction_energy": -21.0, "error": 0.7}, {"product": "B=NCC.C=NC(C)=C=O", "reaction_energy": 34.6, "error": 0.7}, {"product": "CCN1BCN=C(C)C1=O", "reaction_energy": -39.2, "error": 0.7}, {"product": "B/N=C(/O)C(=C)N=C.C=C", "reaction_energy": 34.1, "error": 0.7, "type": "loss of ethylene"}]}

{"reactant": "C=CC(=N)CS.CC1(F)CNC1", "reactions_kcal_mol": [{"product": "CC(C(=N)CS)N1CC(C)(F)C1", "reaction_energy": -23.7, "error": 0.8, "type": "addition"}]}

{"reactant": "C[C@@H]1C[C@@H](OCCO)CNO1", "reactions_kcal_mol": [{"product": "C[C@@H](O)C[C@H](C=N)OCCO", "reaction_energy": -25.7, "error": 0.8}, {"product": "C=CCC(CNO)OCCO", "reaction_energy": 13.9, "error": 0.8}, {"product": "C[C@@H]1C[C@@H](OCCO)[C@H](N)O1", "reaction_energy": -33.7, "error": 0.8}, {"product": "C=O.CO[C@H]1CNO[C@H](C)C1", "reaction_energy": 21.2, "error": 0.8, "type": "loss of formaldehyde"}]}

{"reactant": "CSN(C)C(=O)C(C)C", "reactions_kcal_mol": [{"product": "C/N=C(\\O)C(C)C.C=S", "reaction_energy": 30.3, "error": 0.6}, {"product": "C=S.CNC(=O)C(C)C", "reaction_energy": 15.3, "error": 0.6}, {"product": "CSN(C)C(O)=C(C)C", "reaction_energy": 24.8, "error": 0.6, "type": "[1,3] hydrogen shift"}]}

{"reactant": "CSNCC(Br)=C=C=O", "reactions_kcal_mol": [{"product": "[CH2-][S+]1NCC1(Br)C=C=O", "reaction_energy": 23.9, "error": 0.6}, {"product": "C=S.NCC(Br)=C=C=O", "reaction_energy": 16.5, "error": 0.6}, {"product": "C/[S+]=N/CC(Br)C#C[O-]", "reaction_energy": 39.5, "error": 2.1, "type": "[1,3] hydrogen shift"}, {"product": "CSN1CC(Br)=C=C1O", "reaction_energy": 11.0, "error": 0.6}, {"product": "CSN1CC(Br)=CC1=O", "reaction_energy": -48.3, "error": 0.6}]}

{"reactant": "COP1COC1(O)C[SiH3]", "reactions_kcal_mol": [{"product": "C=C(O)P(CO[SiH3])OC", "reaction_energy": -17.9, "error": 0.6}, {"product": "COP(CO)C(=O)C[SiH3]", "reaction_energy": -8.2, "error": 0.6}, {"product": "C=POC.O=C(O)C[SiH3]", "reaction_energy": -9.8, "error": 0.6, "type": "retro-[2+2] cycloaddition"}, {"product": "CO[SiH2]CC1(O)OCP1", "reaction_energy": -15.8, "error": 0.6}]}

{"reactant": "CC1(CPO)CC=NO1", "reactions_kcal_mol": [{"product": "CC12CC(NO1)[PH](=O)C2", "reaction_energy": -9.2, "error": 0.6}, {"product": "CC12CCN(O1)P(O)C2", "reaction_energy": -16.2, "error": 0.6}, {"product": "C[C@@]12CPO[C@@H](C1)NO2", "reaction_energy": 2.3, "error": 0.6}, {"product": "C/C(=C/CN=O)CPO", "reaction_energy": 27.7, "error": 0.6}]}

{"reactant": "CC1=C[C@@]2(N(C)O)O[C@H]2C1", "reactions_kcal_mol": [{"product": "C=C(C)/C=C(\\C=O)N(C)O", "reaction_energy": -2.9, "error": 0.7}, {"product": "CC1=CC(O)(N(C)O)C=C1", "reaction_energy": -9.0, "error": 0.7}]}